[1,6] hydrogen shift: 8 computed examples (electronic energies, gas phase; closed-shell steps only; from a machine-learned potential)

barrier in kcal/mol
C#CS/C(=C/C)CCP → C=[C-]/[S+]=C(\C=C)CCP: 50.5 ± 0.7
C=CC(OC(C)=O)[N+](=O)[O-] → C=CC(OC(=C)[O-])[N+](=O)O: 70.5 ± 2.1
C=C(/C=C/SC)CCl → C=[S+][CH-]/C=C(/C)CCl: 87.2 ± 0.6
C=CC1=C(N(C)N)CCO1 → C/C=C1/OCC[C-]1[N+](C)=N: 27.7 ± 0.7
C=C(C)N1C=CC(C)(S)C1 → CC(C)=[N+]1C=CC(C)([S-])C1: 35.5 ± 0.7
O=C1N/C(=C\S)CO1 → OC1=[NH+]/C(=C\[S-])CO1: 61.6 ± 0.6
NC#CC(O)=C=O → N=C=C=C(O)[C]O: 61.2 ± 0.5
C=C/C=C(/Br)NC → C=[NH+][C-](Br)/C=C\C: 34.5 ± 0.5